Calculated reactions (gas phase, no zero-point energy; products apart; closed-shell steps only; machine-learned potential)

CC/[CH:1]=C(Br)/C(C)=[CH:2]\Br → CC[C@@H:1]1C(Br)=C(C)[C@@H:2]1Br (ring closure (ring of 4)): formed C1–C2; Ea = 42 ± 1 kcal/mol, reaction energy 0 ± 1 kcal/mol

CC(/C(Br)=C/[CH2:1]C)=[CH:2]/Br → C/C(=C(Br)\C=[CH:1]/C)[CH2:2]Br ([1,5] hydrogen shift): broken C1–H3; formed C2–H3; Ea = 94 ± 1 kcal/mol, reaction energy -3 ± 1 kcal/mol

C=C(C)[SiH:1]1C(SC)=N[CH2:2]1 → C=C(C)/[SiH:1]=C(\N=[CH2:2])SC (ring opening): broken Si1–C2; Ea = 37 ± 1 kcal/mol, reaction energy +25 ± 1 kcal/mol

O=C(O[CH3:1])[C:2](S)=[S:3] → O=C1O[CH2:1][C:2]1(S)[SH:3] (rearrangement): broken C1–H4; formed C1–C2, S3–H4; Ea = 66 ± 2 kcal/mol, reaction energy +6 ± 1 kcal/mol

C[C@@H]1C[O:1][C@@:2](C)([OH:3])N1 → CC(C[OH:1])N[C:2](C)=[O:3] (rearrangement): broken O1–C2, O3–H4; formed O1–H4; Ea = 33 ± 1 kcal/mol, reaction energy -10 ± 1 kcal/mol

C[C@@H]1CO[C@@:1](C)([OH:2])[NH:3]1 → CC(CO[C:1](C)=[O:2])[NH2:3] (rearrangement): broken C1–N3, O2–H4; formed N3–H4; Ea = 36 ± 1 kcal/mol, reaction energy -8 ± 1 kcal/mol

C[C@@H]1CO[C@@:1](C)([OH:2])[NH:3]1 → CC1CO[C:1](C)=[N:3]1.[OH2:2] (loss of water): broken C1–O2, N3–H4; formed O2–H4; Ea = 44 ± 1 kcal/mol, reaction energy +4 ± 1 kcal/mol

C[C@@H]1C[O:1][C@@:2](C)(O)[NH:3]1 → CC(C[OH:1])/[N:3]=[C:2](/C)O (rearrangement): broken O1–C2, N3–H4; formed O1–H4; Ea = 55 ± 1 kcal/mol, reaction energy +3 ± 1 kcal/mol

C[C@@H]1C[O:1][C@:2](O)([CH3:3])N1 → CC(C[OH:1])N[C:2](O)=[CH2:3] (rearrangement): broken O1–C2, C3–H4; formed O1–H4; Ea = 59 ± 1 kcal/mol, reaction energy +15 ± 1 kcal/mol

CC(C)[C:1](CN(C)C)([CH3:2])[OH:3] → CC(C)[C:1](CN(C)C)=[CH2:2].[OH2:3] (loss of water): broken C1–O3, C2–H4; formed O3–H4; Ea = 70 ± 1 kcal/mol, reaction energy +15 ± 1 kcal/mol

CC(C)[C:1](C)([OH:2])[CH2:3]N(C)C → CC(C)[C:1](C)=[O:2].CN(C)[CH3:3] (fragmentation): broken C1–C3, O2–H4; formed C3–H4; Ea = 84 ± 1 kcal/mol, reaction energy +10 ± 1 kcal/mol

CC(C)[C:1](CN(C)C)([CH3:2])[OH:3] → CC(C)[C:1](CN(C)C)=[O:3].[CH4:2] (loss of methane): broken C1–C2, O3–H4; formed C2–H4; Ea = 88 ± 1 kcal/mol, reaction energy +9 ± 1 kcal/mol

CN(C)C[C:2](O)([CH:1](C)C)[CH3:3] → CN(C)C[C:2](O)=[C:1](C)C.[CH4:3] (loss of methane): broken C1–H4, C2–C3; formed C3–H4; Ea = 116 ± 1 kcal/mol, reaction energy +14 ± 1 kcal/mol

CCO[C@@:1]1(C)[CH2:2][C@@H:3]1[Cl:4] → CCO[C:1](C)([CH:3]=[CH2:2])[Cl:4] (rearrangement): broken C1–C2, C3–Cl4; formed C1–Cl4; Ea = 37 ± 1 kcal/mol, reaction energy -11 ± 1 kcal/mol

CCO[C@@:1]1(C)[CH2:2][C@@H:3]1Cl → CCO/[C:1](C)=[C:3](/Cl)[CH3:2] (rearrangement): broken C1–C2, C3–H4; formed C2–H4; Ea = 71 ± 2 kcal/mol, reaction energy -11 ± 1 kcal/mol